Computed reactions, easiest found (gas phase, electronic energies; relative to the pair in contact; products in contact)

From C[S-].Nc1ccc(C2=CC(=O)NC2=O)cc1

| product | barrier (kcal/mol) | reaction energy (kcal/mol) |
|---|---|---|
| CS.Nc1ccc(C2=CC([O-])=NC2=O)cc1 | 0.8 ± 1.1 | -4.4 ± 1.1 |

From N=C=NCC1CO1.[CH2-]C#N

| product | barrier (kcal/mol) | reaction energy (kcal/mol) |
|---|---|---|
| N#CCCC1CN=C([NH-])O1 | 8.9 ± 0.7 | -64.6 ± 0.7 |
| N#CCC1CN=C([NH-])OC1 | 13.1 ± 0.8 | -54.8 ± 0.8 |
| CC#N.N=C=NCC1[CH-]O1 | 22.5 ± 0.7 | 17.2 ± 0.7 |
| N#CCCC1CO1.N#C[NH-] | 25.1 ± 0.7 | -39.8 ± 0.7 |

From O=C1C=C(C2CC2)C(=O)N1.[Cl-]

| product | barrier (kcal/mol) | reaction energy (kcal/mol) |
|---|---|---|
| O=C1NC([O-])=C/C1=C\CCCl | 21.1 ± 0.8 | 4.3 ± 0.8 |
| N=C([O-])/C(=C\C(=O)Cl)C1CC1 | 54.8 ± 0.8 | 43.8 ± 0.8 |
| O=C1NC([O-])=C[C@@]12C[C@@H]2CCl | 72.0 ± 2.2 | 21.9 ± 0.8 |

From C=CCCN=C=N.[Cl-]

| product | barrier (kcal/mol) | reaction energy (kcal/mol) |
|---|---|---|
| C=CCC/N=C(\[NH-])Cl | 26.1 ± 0.6 | 23.1 ± 0.6 |
| C1=NCCCCN=1.[Cl-] | 58.2 ± 0.6 | 9.6 ± 0.6 |
| Cl.[CH2-]/C=C\CNC#N | 60.7 ± 0.6 | 41.8 ± 0.6 |
| C=CC.C=NC#N.[Cl-] | 63.1 ± 0.6 | 15.8 ± 0.6 |
| C=CCCCl.N#C[NH-] | 76.7 ± 0.6 | 20.4 ± 0.6 |
| C=CCC/C([NH-])=N/Cl | 78.2 ± 0.6 | 36.6 ± 0.6 |

From COCC1=CC(=O)NC1=O.[Cl-]

| product | barrier (kcal/mol) | reaction energy (kcal/mol) |
|---|---|---|
| COC1(CCl)C=C([O-])NC1=O | 37.2 ± 0.8 | 16.0 ± 0.8 |

From C=C[O-].CN=C=N

| product | barrier (kcal/mol) | reaction energy (kcal/mol) |
|---|---|---|
| CC=O.CN=C=[N-] | 1.1 ± 0.5 | -17.3 ± 0.5 |